Calculated relative energies of isomers, kJ/mol (gas phase, electronic energies; best shapes found; ±1.5 kJ/mol)

CC(Br)CSNCSS  0
CC(Br)CSNSCS  31
CC(Br)CSN[SH+]C[S-]  191

C=C(C)C=C=C=CC  0
CC=C=C1C=C(C)C1  14
CC1=CC#CC(C)C1  74
CCC#CC1C=C1C  111